Calculated reactions, lowest barriers found (gas phase, electronic energies; products apart; closed-shell steps only)

# C#CCSCC(=O)OC

| product | barrier (kcal/mol) | reaction energy (kcal/mol) | kind |
|---|---|---|---|
| C=C=C.COC(=O)C=S | 41 ± 1 | 26 ± 1 |  |
| COC1(O)C=C=CSC1 | 62 ± 1 | 25 ± 1 |  |
| COC1CSC=C=CO1 | 75 ± 1 | 27 ± 1 |  |
| CO/C=C1\CSCC1=O | 79 ± 1 | -19 ± 1 |  |

---

# Nc1ccc(CSCc2cccs2)cc1

| product | barrier (kcal/mol) | reaction energy (kcal/mol) | kind |
|---|---|---|---|
| C=C1CC=CS1.Nc1ccc(C=S)cc1 | 51 ± 1 | 37 ± 1 |  |
| C=C1C=CC(N)=CC1.S=Cc1cccs1 | 55 ± 1 | 49 ± 1 |  |
| N=C1C=CC(CSCc2cccs2)=CC1 | 92 ± 1 | 27 ± 1 |  |

---

# CCSCc1ccncc1

| product | barrier (kcal/mol) | reaction energy (kcal/mol) | kind |
|---|---|---|---|
| C=C1C=CN=CC1.CC=S | 60 ± 1 | 52 ± 1 |  |
| CC=S.Cc1ccncc1 | 69 ± 2 | 20 ± 1 |  |
| C1=NC2C=C(C1)CSCC2 | 91 ± 1 | 37 ± 1 |  |
| C1=CC2(CC=N1)CCSC2 | 106 ± 1 | 15 ± 1 |  |
| CCSCC1=C=CN=CC1 | 115 ± 1 | 75 ± 1 |  |

---

# C#CCCSCO

| product | barrier (kcal/mol) | reaction energy (kcal/mol) | kind |
|---|---|---|---|
| C#CCCS.C=O | 53 ± 1 | 19 ± 1 | loss of formaldehyde |
| C1=COCSCC1 | 75 ± 1 | -23 ± 1 |  |
| C#CC=C.OCS | 77 ± 1 | 22 ± 1 |  |

---

# C#CCSCc1ccc(C#N)cc1

| product | barrier (kcal/mol) | reaction energy (kcal/mol) | kind |
|---|---|---|---|
| C#CC=S.C=C1C=CC(C#N)=CC1 | 57 ± 1 | 54 ± 1 |  |
| N#CC1=C[C@@H]2C=C3CSCC2=C[C@@H]13 | 84 ± 1 | 54 ± 1 |  |

---

# SCSCc1ccncc1

| product | barrier (kcal/mol) | reaction energy (kcal/mol) | kind |
|---|---|---|---|
| C=S.SCc1ccncc1 | 44 ± 1 | 28 ± 1 |  |
| C1=CC2(CC=N1)CSCS2 | 65 ± 1 | 16 ± 1 |  |
| C1=C[C@@H]2CSCS[C@H]2C=N1 | 75 ± 2 | 16 ± 1 |  |
| SCSC=C1C=CNC=C1 | 106 ± 1 | 18 ± 1 | [1,5] hydrogen shift |